Isomers by computed energy, kcal/mol (gas phase, no zero-point energy; best shapes found; machine-learned potential, ±0.6 kcal/mol)

| isomer | energy |
|---|---|
| CC(F)C(=N)C(C)(C)C | 0.0 |
| C/C(F)=C(\N)C(C)(C)C | 6.6 |
| CC(C)(C)/C(N)=C\CF | 8.9 |
| CC(C)(C)[C@H]1N[C@@]1(C)F | 12.7 |
| C=C(F)[C-]([NH3+])C(C)(C)C | 60.2 |